Reactions found by calculation (gas phase, electronic energies; products apart, ions in contact)

CC(N)C(C)(C)[BH-:1]1[CH2:2][NH2+:3]1>>CC(N)C(C)(C)[BH2-:1][NH+:3]=[CH2:2]
broken B1-C2, N3-H4; formed B1-H4
Ea = 54.9 ± 0.6 kcal/mol   ΔE 7.2 ± 0.6 kcal/mol

CC(N)[C:1]([BH-]1C[NH2+]1)([CH3:2])[CH3:3]>>CC(N)[C:1]([BH-]1C[NH2+]1)=[CH2:2].[CH4:3]
broken C1-C3, C2-H4; formed C3-H4
Ea = 92.8 ± 2.1 kcal/mol   ΔE 19.0 ± 0.6 kcal/mol

C[C:1](C)=C1[C@H]([SiH3])[N:2]1[C@H:3](C)[OH:4]>>C[CH:1](C)C1=[N:2]C1[SiH3].C[CH:3]=[O:4]
broken N2-C3, O4-H5; formed C1-H5
Ea = 37.4 ± 0.7 kcal/mol   ΔE 12.2 ± 0.7 kcal/mol

CC(C)=C1[C@H]([SiH3])[N:1]1[C@H:2](C)[OH:3]>>CC(C)=C1C([SiH3])[NH:1]1.C[CH:2]=[O:3]
broken N1-C2, O3-H4; formed N1-H4
Ea = 44.2 ± 0.7 kcal/mol   ΔE 15.6 ± 0.7 kcal/mol

CC(=C1[C@H:2]([SiH3])[N:3]1[C@H](C)O)[CH3:1]>>CC(/C([CH2:2][SiH3])=[N:3]\C(C)O)=[CH2:1]
broken C1-H4, C2-N3; formed C2-H4
Ea = 47.5 ± 2.1 kcal/mol   ΔE -23.2 ± 0.7 kcal/mol

CC(C)=[C:1]1[C@H]([SiH3])[N:2]1[C@H:3](C)[OH:4]>>CC(C)=[C:1](C([SiH3])/[N:2]=[CH:3]/C)[OH:4]
broken C1-N2, C3-O4; formed C1-O4
Ea = 60.3 ± 0.7 kcal/mol   ΔE -23.1 ± 0.7 kcal/mol

C=CN[C:1](C)(N)[Cl:2]>>C=CN[C:1](C)=[NH2+].[Cl-:2]
broken C1-Cl2
Ea = 6.8 ± 0.5 kcal/mol   ΔE -4.9 ± 0.5 kcal/mol

C=C[NH:1][C:2](C)([NH2:3])[Cl:4]>>C=C/[N:1]=[C:2](\C)[NH2:3].[ClH:4]
broken N1-H5, C2-Cl4, N3-H6; formed N3-H5, Cl4-H6
Ea = 48.3 ± 0.5 kcal/mol   ΔE 7.8 ± 0.5 kcal/mol

C=C[NH:1][C:2](C)([NH2:3])[Cl:4]>>C=C[NH:1][C:2](C)=[NH:3].[ClH:4]
broken N1-H5, C2-Cl4, N3-H6; formed N1-H6, Cl4-H5
Ea = 53.6 ± 0.5 kcal/mol   ΔE 6.7 ± 0.5 kcal/mol